Calculated reaction energies (electronic energies, gas phase; reactants and products apart; closed-shell steps only; ±3 kJ/mol)

Reactions of CNC1CCO/C1=C/F
- C=N.FCC1=CCCO1: energy change 59 kJ/mol
- CNC1CC=[O+][C-]1CF: energy change 176 kJ/mol  ([1,4] hydrogen shift)
- CN[C@H]1[C@H]2CO[C@@]12CF: energy change 130 kJ/mol
- C1=C2OCCC2NC1.F: energy change -15 kJ/mol  (loss of hydrogen fluoride)
- CCOC(/C=N/C)=C/F: energy change 40 kJ/mol

Reactions of Cl/N=C1\C=CCCN1Cl
- Cl[N-]C1=CC=CC[NH+]1Cl: energy change 163 kJ/mol  (hydrogen shift)
- ClNC1=CC=CCN1Cl: energy change 43 kJ/mol  ([1,5] hydrogen shift)

Reactions of CNC(C)OC#N
- CNC(C)N=C=O: energy change -84 kJ/mol  ([1,3] shift of a group)

Reactions of C/N=C/C#CN
- CNC=C=C=N: energy change -8 kJ/mol  ([1,5] hydrogen shift)
- C/N=C/C=C=N: energy change -62 kJ/mol
- CN=C=C=C=N.[H][H]: energy change 126 kJ/mol  (loss of hydrogen)

Reactions of CC1(F)NC1=S.CC1=CC12CN2
- C[C@]1(SC2=N[C@]2(C)F)C[C@@]12CN2: energy change -209 kJ/mol  (addition)
- CC1(F)N=C1S.CC1=CC12CN2: energy change -1 kJ/mol  (hydrogen shift, carried by another molecule)
- C[C@]1(F)C(=S)N1[C@]1(C)C[C@@]12CN2: energy change -196 kJ/mol  (addition)

Reactions of FC1=C[C@H]2O[C@@H]12.N=C1NOS1
- F[C@@]1(NC2=NOS2)C[C@H]2O[C@H]21: energy change -201 kJ/mol  (addition)
- F[C@H]1[C@H](NC2=NOS2)[C@H]2O[C@@H]12: energy change -186 kJ/mol  (addition)